Calculated reactions, lowest barriers found (gas phase, electronic energies; reactants and products apart; closed-shell steps only)

reaction, barrier, reaction energy (kcal/mol)
CC=C=C=CCS >> CC=C=CC1CS1  38.1 ± 2.1  -10.2 ± 0.5
CC=C=C=CCS >> C#C/C=C/C.C=S  38.3 ± 0.5  +20.1 ± 0.5
CC=C=C=CCS >> CC1C=C=CCS1  41.0 ± 2.1  -3.4 ± 0.5
CC=C=C=CCS >> CCC#CC1CS1  46.2 ± 0.5  -9.0 ± 0.5
C=NC1ON=C(F)O1 >> O=C(F)N1CN=CO1  27.6 ± 0.6  -26.4 ± 0.6
C=NC1ON=C(F)O1 >> O=NC1(F)CN=CO1  53.6 ± 0.6  -0.5 ± 0.6
C=NC1ON=C(F)O1 >> FC1=NOCN=CO1  56.0 ± 0.6  +0.8 ± 0.6
C=NC1ON=C(F)O1 >> C=N[C@@H]1O[C@@]1(F)N=O  71.1 ± 2.1  +35.5 ± 0.6
C[C@@]1([C@H](Cl)C=O)CC1=O >> CC1=CC(Cl)OC(=O)C1  30.0 ± 0.6  -44.6 ± 0.6
C[C@@]1([C@H](Cl)C=O)CC1=O >> C=C(O)/C(C)=C(/Cl)C=O  36.2 ± 0.7  -16.4 ± 0.6
C[C@@]1([C@H](Cl)C=O)CC1=O >> C=C(C)C(Cl)C=O.[C-]#[O+]  41.5 ± 2.1  -19.5 ± 0.6
C[C@@]1([C@H](Cl)C=O)CC1=O >> C[C@@]12C=C1O[C@H](O)[C@H]2Cl  62.4 ± 0.6  +40.8 ± 0.6
C=C=C(O)BC(=N)C#N >> C=C1[NH+]=C(C#N)[BH-]=C1O  26.0 ± 0.7  -30.9 ± 0.7
C=C=C(O)BC(=N)C#N >> C=CC(=[OH+])[BH-]1N=C1C#N  36.6 ± 2.1  -4.7 ± 0.6
C=C=C(O)BC(=N)C#N >> C=C=C1BC(=N)C(=N)O1  63.2 ± 0.7  -4.0 ± 0.6
CPC(C)=S.C[C@@]12B[C@@H]1N2 >> CP[C@](C)([S-])[C@H]1BC(C)=[NH+]1  16.3 ± 0.7  -10.7 ± 2.1
CPC(C)=S.C[C@@]12B[C@@H]1N2 >> C=C(S)PC.C[C@@]12B[C@@H]1N2  22.7 ± 0.7  +5.5 ± 0.7
C[BH2-]N=[N+]=CN(C)C >> B/N=N/C(C)N(C)C  21.6 ± 0.6  -28.4 ± 0.6
NCPN >> N=PCN.[H][H]  61.0 ± 0.3  +36.2 ± 0.3
NCPN >> C1NP1.N  73.7 ± 0.3  +26.6 ± 0.3
N/C(CO)=C1/NO1 >> N=C([O-])C(=[NH2+])CO  9.2 ± 2.1  -61.9 ± 0.5
N/C(CO)=C1/NO1 >> N=C(O)C(=N)CO  12.3 ± 2.1  -73.7 ± 0.5